Easiest reactions found, calculated (electronic energies, gas phase; products apart; closed-shell steps only; machine-learned potential)

{
 "reactant": "CON(C)C/C(C)=N/O",
 "reactions_ev": [
  {
   "product": "C=NC/C(C)=N/O.CO",
   "barrier": 2.63,
   "reaction_energy": -0.66,
   "error": 0.03,
   "type": "loss of methanol"
  }
 ]
}

* * *

{
 "reactant": "C=C(Br)C(C)(CN)C(=O)Cl",
 "reactions_ev": [
  {
   "product": "C=C(Br)C1(C)CNC1=O.Cl",
   "barrier": 1.22,
   "reaction_energy": 0.39,
   "error": 0.03,
   "type": "loss of hydrogen chloride"
  },
  {
   "product": "C/C(Br)=C(\\C)C(=O)Cl.C=N",
   "barrier": 2.23,
   "reaction_energy": 1.01,
   "error": 0.03
  },
  {
   "product": "C=C(Br)[C@]1(C)CN[C@@]1(O)Cl",
   "barrier": 2.35,
   "reaction_energy": 0.7,
   "error": 0.03
  },
  {
   "product": "C=C(Br)[C@]1(C)CN[C@]1(O)Cl",
   "barrier": 2.4,
   "reaction_energy": 0.67,
   "error": 0.03
  },
  {
   "product": "Br.C#CC(C)(CN)C(=O)Cl",
   "barrier": 3.01,
   "reaction_energy": 1.43,
   "error": 0.03,
   "type": "loss of hydrogen bromide"
  },
  {
   "product": "C#CBr.C/C(CN)=C(\\O)Cl",
   "barrier": 3.7,
   "reaction_energy": 2.76,
   "error": 0.03
  }
 ]
}

* * *

{
 "reactant": "COCC(=O)C#CNC(C)Cl",
 "reactions_ev": [
  {
   "product": "C/C=N\\C#CC(=O)COC.Cl",
   "barrier": 1.46,
   "reaction_energy": 0.71,
   "error": 0.03,
   "type": "loss of hydrogen chloride"
  },
  {
   "product": "COCC(O)=C=C=NC(C)Cl",
   "barrier": 1.98,
   "reaction_energy": 0.21,
   "error": 0.03,
   "type": "[1,5] hydrogen shift"
  },
  {
   "product": "COCC(=O)[C@H]1[C]N[C@H](Cl)C1",
   "barrier": 2.36,
   "reaction_energy": -0.12,
   "error": 0.03
  },
  {
   "product": "CO/C=C(\\[O-])C=C=[NH+]C(C)Cl",
   "barrier": 2.86,
   "reaction_energy": 1.37,
   "error": 0.09,
   "type": "[1,3] hydrogen shift"
  },
  {
   "product": "COCC(=O)C=C=NC(C)Cl",
   "barrier": 3.3,
   "reaction_energy": -0.65,
   "error": 0.04
  },
  {
   "product": "C=CCl.COCC(=O)C#CN",
   "barrier": 3.45,
   "reaction_energy": 1.03,
   "error": 0.03
  }
 ]
}

* * *

{
 "reactant": "C=NC(C)(N)SCC",
 "reactions_ev": [
  {
   "product": "C/N=C(/C)N.CC=S",
   "barrier": 1.5,
   "reaction_energy": 0.42,
   "error": 0.03
  },
  {
   "product": "C=NC(C)=N.CCS",
   "barrier": 1.79,
   "reaction_energy": 0.61,
   "error": 0.02
  },
  {
   "product": "C=NC(=C)N.CCS",
   "barrier": 2.27,
   "reaction_energy": 0.85,
   "error": 0.03
  }
 ]
}

* * *

{
 "reactant": "C#CC1(NC)C(=O)CC=C1C",
 "reactions_ev": [
  {
   "product": "C=C=C1C(=O)CC=C1C.C=N",
   "barrier": 1.93,
   "reaction_energy": 0.36,
   "error": 0.04
  },
  {
   "product": "C#CC1=C(C)CCC1=O.C=N",
   "barrier": 2.06,
   "reaction_energy": 0.28,
   "error": 0.03
  },
  {
   "product": "C=C1[C@]2(NC)C(=O)C=C[C@]12C",
   "barrier": 2.28,
   "reaction_energy": -0.01,
   "error": 0.04
  },
  {
   "product": "C#C.C/N=C1\\C(=O)CC=C1C",
   "barrier": 2.8,
   "reaction_energy": 0.7,
   "error": 0.03,
   "type": "loss of acetylene"
  },
  {
   "product": "C#C/C(NC)=C(C)/C=C\\C=O",
   "barrier": 2.87,
   "reaction_energy": 0.65,
   "error": 0.03
  },
  {
   "product": "C#C/C(=N/C)C(=O)C/C=C/C",
   "barrier": 3.49,
   "reaction_energy": 0.76,
   "error": 0.09
  }
 ]
}

* * *

{
 "reactant": "C[C@H]1O[C@H]2C[C@@H]1N2",
 "reactions_ev": [
  {
   "product": "C[C@@H](O)[C@@H]1CC=N1",
   "barrier": 2.23,
   "reaction_energy": -0.14,
   "error": 0.02
  }
 ]
}

* * *

{
 "reactant": "C=N[C@H](C)OCC[C@H](C)F",
 "reactions_ev": [
  {
   "product": "C/C=N\\C.CC(F)CC=O",
   "barrier": 2.12,
   "reaction_energy": 0.41,
   "error": 0.03
  },
  {
   "product": "C=NC(C)OC/C=C/C.F",
   "barrier": 2.75,
   "reaction_energy": 0.67,
   "error": 0.03,
   "type": "loss of hydrogen fluoride"
  },
  {
   "product": "C=CCCOC(C)N=C.F",
   "barrier": 2.75,
   "reaction_energy": 0.77,
   "error": 0.03,
   "type": "loss of hydrogen fluoride"
  },
  {
   "product": "C=COCCC(C)F.C=N",
   "barrier": 3.11,
   "reaction_energy": 1.1,
   "error": 0.03
  },
  {
   "product": "C=NC(C)=O.CCC(C)F",
   "barrier": 4.59,
   "reaction_energy": -0.17,
   "error": 0.03
  }
 ]
}

* * *

{
 "reactant": "C=C(CF)OC(F)=C=N",
 "reactions_ev": [
  {
   "product": "C#CCF.N=CC(=O)F",
   "barrier": 1.9,
   "reaction_energy": -0.38,
   "error": 0.03
  },
  {
   "product": "C=C(CF)OC1(F)C=N1",
   "barrier": 2.7,
   "reaction_energy": -0.08,
   "error": 0.03
  }
 ]
}